Isomers, calculated energies in kcal/mol (gas phase, electronic energies; best shapes found; ±0.8 kcal/mol)

| isomer | energy |
|---|---|
| C[C@H]1SSN[C@@]1(C)OCCF | 0.0 |
| CC(=S)C(C)(NS)OCCF | 19.1 |
| C[C@]1(OCCF)NS[C@@]1(C)S | 19.8 |
| C=C(S)C(C)(NS)OCCF | 24.4 |